Easiest computed reactions found for ClCC1C=CCC1, by partner (gas phase, no zero-point energy; reactants and products apart; closed-shell steps only; ±3 kJ/mol)

phosphaethene: CP[C@H]1C=CC[C@@H]1CCl, barrier 69 kJ/mol, ΔE -126 kJ/mol
performic acid: ClC[C@H]1CC[C@@H]2O[C@H]12.O=CO, barrier 70 kJ/mol, ΔE -217 kJ/mol
cyclopentadiene: ClC[C@H]1CC[C@@H]2[C@H]1[C@@H]1C=C[C@H]2C1, barrier 78 kJ/mol, ΔE -109 kJ/mol
1-methoxybutadiene: CO[C@H]1C=CC[C@@H]2[C@@H](CCl)CC[C@@H]21, barrier 107 kJ/mol, ΔE -155 kJ/mol
isoprene: CC1=CC[C@@H]2[C@@H](CC[C@H]2CCl)C1, barrier 108 kJ/mol, ΔE -175 kJ/mol
hydrogen bromide: ClC[C@H]1CCC[C@H]1Br, barrier 121 kJ/mol, ΔE -87 kJ/mol
2-methoxybutadiene: COC1=CC[C@H]2CC[C@H](CCl)[C@H]2C1, barrier 125 kJ/mol, ΔE -168 kJ/mol
1,3-butadiene: C=C[C@H](C)[C@@H]1C=C(CCl)CC1, barrier 152 kJ/mol, ΔE -95 kJ/mol
N,N-dimethylvinylamine: C[C@H]([C@@H]1C=C(CCl)CC1)N(C)C, barrier 160 kJ/mol, ΔE -84 kJ/mol
methyl vinyl ether: COCCC1C=C(CCl)CC1, barrier 166 kJ/mol, ΔE -87 kJ/mol
methanethiol: CS[C@H]1CCC[C@H]1CCl, barrier 177 kJ/mol, ΔE -90 kJ/mol
hydroxylamine: NO[C@H]1CC[C@@H](CCl)C1, barrier 198 kJ/mol, ΔE -72 kJ/mol
boron trifluoride: F.FB(F)C1=CC(CCl)CC1, barrier 218 kJ/mol, ΔE 112 kJ/mol
water: O[C@H]1CCC[C@H]1CCl, barrier 229 kJ/mol, ΔE -54 kJ/mol